Calculated reactions, lowest barriers found (gas phase, electronic energies; products apart; closed-shell steps only)

Start: COCc1ccc(OC(F)(F)F)[nH]1
- FC(F)(F)OC1C=CC2(COC2)N1: ΔE +0.87 ± 0.04 eV; Ea = 3.46 ± 0.04 eV
- CO/C=C/C=C\C(=N)OC(F)(F)F: ΔE +0.65 ± 0.04 eV; Ea = 3.88 ± 0.04 eV

* * *

Start: Cc1ccc(C(F)(F)F)[nH]1
- CC1C=CC(C(F)(F)F)=N1: ΔE +0.75 ± 0.03 eV; Ea = 2.16 ± 0.03 eV  ([1,5] hydrogen shift)
- CC1=NC(C(F)(F)F)C=C1: ΔE +0.54 ± 0.03 eV; Ea = 2.19 ± 0.03 eV  ([1,5] hydrogen shift)
- C=C1[CH-]C=C(C(F)(F)F)[NH2+]1: ΔE +2.75 ± 0.03 eV; Ea = 4.43 ± 0.03 eV  ([1,3] hydrogen shift)

* * *

Start: COc1ccc[nH]1
- COC1=NCC=C1: ΔE +0.11 ± 0.02 eV; Ea = 2.06 ± 0.02 eV  ([1,5] hydrogen shift)
- COC1C=CC=N1: ΔE +0.75 ± 0.02 eV; Ea = 2.29 ± 0.02 eV  ([1,5] hydrogen shift)
- C1=CC2(CO2)NC1: ΔE +1.08 ± 0.02 eV; Ea = 3.87 ± 0.02 eV

* * *

Start: FC(F)c1ccc(Cl)[nH]1
- FC(F)C1C=CC(Cl)=N1: ΔE +0.47 ± 0.03 eV; Ea = 2.21 ± 0.03 eV  ([1,5] hydrogen shift)
- FC(F)C1=NC(Cl)C=C1: ΔE +0.69 ± 0.03 eV; Ea = 2.35 ± 0.03 eV  ([1,5] hydrogen shift)
- F.F/C=C1/C=CC(Cl)=N1: ΔE +1.15 ± 0.03 eV; Ea = 2.41 ± 0.03 eV  (loss of hydrogen fluoride)
- FC(F)=C1C=CC(Cl)N1: ΔE +1.01 ± 0.03 eV; Ea = 3.91 ± 0.03 eV  ([1,5] hydrogen shift)

* * *

Start: C#Cc1ccc(Oc2ccccc2)[nH]1
- [CH-]=C=C1C=CC([OH+]c2ccccc2)=N1: ΔE +2.66 ± 0.04 eV; Ea = 2.98 ± 0.04 eV  ([1,3] hydrogen shift)

* * *

Start: CS(=O)c1ccc(C#N)[nH]1
- C[S+](O)c1cc[c-](C#N)n1: ΔE +0.82 ± 0.03 eV; Ea = 0.90 ± 0.03 eV  ([1,4] hydrogen shift)
- [CH2-][S+](O)c1ccc(C#N)[nH]1: ΔE +1.17 ± 0.03 eV; Ea = 2.25 ± 0.03 eV  ([1,3] hydrogen shift)
- N#CC1=CCC2(CS2=O)N1: ΔE +0.87 ± 0.03 eV; Ea = 3.37 ± 0.03 eV
- CS(=O)C1=NC(=C=N)C=C1: ΔE +1.46 ± 0.03 eV; Ea = 3.72 ± 0.03 eV  (hydrogen shift)
- CSC1NC(C#N)=CC1=O: ΔE -0.31 ± 0.03 eV; Ea = 3.76 ± 0.03 eV

* * *

Start: Oc1ccc(OC(F)(F)F)[nH]1
- OC1=NC(OC(F)(F)F)C=C1: ΔE +0.02 ± 0.03 eV; Ea = 2.15 ± 0.03 eV  ([1,5] hydrogen shift)
- OC1C=CC(OC(F)(F)F)=N1: ΔE +0.32 ± 0.03 eV; Ea = 2.24 ± 0.03 eV  ([1,5] hydrogen shift)
- O=C1CC=C(OC(F)(F)F)N1: ΔE -0.40 ± 0.03 eV; Ea = 2.78 ± 0.03 eV  ([1,3] hydrogen shift)
- N/C(=C\C=C=O)OC(F)(F)F: ΔE +0.81 ± 0.03 eV; Ea = 2.83 ± 0.03 eV
- [OH2+]c1ccc(OC(F)(F)F)[n-]1: ΔE +2.55 ± 0.03 eV; Ea = 2.95 ± 0.03 eV  ([1,3] hydrogen shift)
- Oc1cc[c-]([OH+]C(F)(F)F)n1: ΔE +3.14 ± 0.03 eV; Ea = 3.35 ± 0.03 eV  ([1,3] hydrogen shift)
- O=C(F)F.Oc1ccc(F)[nH]1: ΔE +0.55 ± 0.03 eV; Ea = 3.61 ± 0.03 eV

* * *

Start: C[Si](C)(C)c1ccc(-c2ccncc2)[nH]1
- C[Si](C)(C)C1C=CC(c2ccncc2)=N1: ΔE +0.53 ± 0.05 eV; Ea = 2.10 ± 0.05 eV  ([1,5] hydrogen shift)

* * *

Start: COc1ccc(P(C)C)[nH]1
- COC1=NC(P(C)C)C=C1: ΔE +0.16 ± 0.03 eV; Ea = 2.04 ± 0.03 eV  ([1,5] hydrogen shift)
- COC1C=CC(P(C)C)=N1: ΔE +0.76 ± 0.03 eV; Ea = 2.32 ± 0.03 eV  ([1,5] hydrogen shift)
- C[OH+][c-]1ccc(P(C)C)n1: ΔE +2.54 ± 0.03 eV; Ea = 2.96 ± 0.03 eV  ([1,3] hydrogen shift)

* * *

Start: O=C(O)Cc1ccc[nH]1
- C=C1CC=CN1.O=C=O: ΔE +0.76 ± 0.03 eV; Ea = 1.72 ± 0.03 eV  (loss of carbon dioxide)
- O=C(O)CC1=NCC=C1: ΔE +0.60 ± 0.03 eV; Ea = 2.16 ± 0.03 eV  ([1,5] hydrogen shift)
- O=C(O)CC1C=CC=N1: ΔE +0.72 ± 0.03 eV; Ea = 2.23 ± 0.03 eV  ([1,5] hydrogen shift)
- C=C1C=CCN1.O=C=O: ΔE +0.71 ± 0.03 eV; Ea = 2.39 ± 0.03 eV  (loss of carbon dioxide)
- O=C(O)CC1=CCC=N1: ΔE +0.66 ± 0.03 eV; Ea = 2.76 ± 0.03 eV
- Cc1ccc[nH]1.O=C=O: ΔE -0.21 ± 0.03 eV; Ea = 3.30 ± 0.03 eV  (loss of carbon dioxide)
- O.O=C=Cc1ccc[nH]1: ΔE +1.63 ± 0.03 eV; Ea = 3.30 ± 0.03 eV  (loss of water)
- N=CC=C=CCC(=O)O: ΔE +1.99 ± 0.03 eV; Ea = 4.92 ± 0.03 eV
- O[C@@H]1CC2=NC=C[C@H]2O1: ΔE +2.03 ± 0.03 eV; Ea = 5.21 ± 0.03 eV

* * *

Start: Clc1ccc(Oc2ccccc2)[nH]1
- Clc1ccc([OH+]c2ccccc2)[n-]1: ΔE +2.55 ± 0.04 eV; Ea = 2.91 ± 0.04 eV  ([1,3] hydrogen shift)
- ClC1=C[C@@H]2[C@H](N1)OC1=C=CC=C[C@H]12: ΔE +3.04 ± 0.04 eV; Ea = 4.32 ± 0.10 eV

* * *

Start: OB(O)c1ccc(C2CC2)[nH]1
- OB(O)C1=NC(C2CC2)C=C1: ΔE +0.85 ± 0.03 eV; Ea = 2.48 ± 0.03 eV  ([1,5] hydrogen shift)
- [O-]B(O)C1=[NH+]C(C2CC2)=CC1: ΔE +1.76 ± 0.03 eV; Ea = 2.59 ± 0.03 eV  ([1,4] hydrogen shift)
- C=CCc1ccc(B(O)O)[nH]1: ΔE -0.25 ± 0.03 eV; Ea = 2.84 ± 0.09 eV
- C=C(C)c1ccc(B(O)O)[nH]1: ΔE -0.49 ± 0.03 eV; Ea = 3.22 ± 0.09 eV
- N=C(C=C=CB(O)O)C1CC1: ΔE +1.83 ± 0.03 eV; Ea = 4.72 ± 0.03 eV